[R]C=CC1CC1: computed barriers against R (gas phase, no zero-point energy; closed-shell steps only; lowest routes found)

R = methoxycarbonyl: COC(=O)/C=C/C1CC1 → C=C/C=C\CC(=O)OC

| R | barrier (kcal/mol) | reaction energy (kcal/mol) |
|---|---|---|
| 2-thienyl | 55 ± 2 | -5 ± 1 |
| 4-fluorophenyl | 56 ± 2 | -6 ± 1 |
| isopropenyl | 57 ± 2 | -5 ± 1 |
| chloro | 58 ± 2 | -9 ± 1 |
| vinyl | 59 ± 2 | -3 ± 1 |
| methoxycarbonyl | 59 ± 2 | -6 ± 1 |
| phenoxy | 60 ± 1 | -7 ± 1 |
| trimethylsilyl | 60 ± 2 | -10 ± 1 |
| fluoro | 60 ± 1 | -8 ± 1 |
| chloromethyl | 61 ± 2 | -8 ± 1 |
| fluoromethyl | 61 ± 2 | -9 ± 1 |
| 2-oxopropyl | 61 ± 1 | -9 ± 1 |
| carboxymethyl | 61 ± 2 | -9 ± 1 |
| acetamido | 61 ± 2 | -5 ± 1 |
| propargyl | 61 ± 2 | -9 ± 1 |
| H | 61 ± 2 | -10 ± 1 |
| isopropyl | 62 ± 2 | -9 ± 1 |
| acetoxy | 63 ± 2 | -8 ± 1 |
| trifluoromethoxy | 64 ± 2 | -8 ± 1 |